Calculated reaction energies (electronic energies, gas phase; products apart; machine-learned potential, ±0.7 kcal/mol)

reaction, reaction energy (kcal/mol)
COS(=O)(=O)OCC1CC1 -> C=C1CC1.COS(=O)(=O)O | 27.4
COS(=O)(=O)OCC1CC1 -> C=CCCOS(=O)(=O)OC | -4.1
COS(=O)(=O)OCC1CC1 -> CC/C=C/OS(=O)(=O)OC | -3.7